Lowest calculated barriers found (gas phase, electronic energies; reactants and products apart; closed-shell steps only; machine-learned potential)

CC1OSC(=S)SP1C
- CC(=O)P(C)SC(=S)S: barrier 48.0 ± 0.7 kcal/mol; reaction energy -10.9 ± 0.6 kcal/mol
- C=PC(C)OSC(=S)S: barrier 49.5 ± 0.7 kcal/mol; reaction energy 34.5 ± 0.6 kcal/mol
- C=COSC(=S)SPC: barrier 71.8 ± 0.6 kcal/mol; reaction energy 20.8 ± 0.6 kcal/mol

* * *

C/C=C\C1COCCB1C
- C=C/C=C\C.CB1CCO1: barrier 37.4 ± 0.7 kcal/mol; reaction energy -0.9 ± 0.7 kcal/mol
- C=C(/C=C\C)B(C)CCO: barrier 54.4 ± 0.7 kcal/mol; reaction energy 8.1 ± 0.7 kcal/mol
- C=C/C=C/COCCBC: barrier 54.7 ± 0.7 kcal/mol; reaction energy 27.4 ± 0.7 kcal/mol
- CCC1=CCOCCB1C: barrier 77.1 ± 0.7 kcal/mol; reaction energy -0.8 ± 0.7 kcal/mol
- C/C=C\C(C)B(C)CC=O: barrier 89.1 ± 2.1 kcal/mol; reaction energy -1.4 ± 0.7 kcal/mol
- C/C=C1/CCB(C)C1CO: barrier 104.3 ± 0.7 kcal/mol; reaction energy -5.1 ± 0.7 kcal/mol

* * *

C=CN(C=C=CC)CO
- C=C/N=C/C=C/C.C=O: barrier 30.9 ± 0.6 kcal/mol; reaction energy -1.2 ± 0.6 kcal/mol  (loss of formaldehyde)
- C=O.CC=C=C/N=C/C: barrier 37.0 ± 0.6 kcal/mol; reaction energy 15.1 ± 0.6 kcal/mol  (loss of formaldehyde)
- C#CC(C)C/C=N\CO: barrier 47.4 ± 0.6 kcal/mol; reaction energy 0.1 ± 0.6 kcal/mol  ([3,3] sigmatropic shift)
- C=C/N=C\C=C\C.C=O: barrier 48.1 ± 0.6 kcal/mol; reaction energy 2.6 ± 0.7 kcal/mol  (loss of formaldehyde)
- C=O.CC=C=C/N=C\C: barrier 50.3 ± 0.6 kcal/mol; reaction energy 18.2 ± 0.6 kcal/mol  (loss of formaldehyde)
- C=CNC=C=CC.C=O: barrier 51.6 ± 0.6 kcal/mol; reaction energy 20.3 ± 0.6 kcal/mol  (loss of formaldehyde)
- C=CN1C=C(CC)OC1: barrier 62.8 ± 0.6 kcal/mol; reaction energy -20.6 ± 0.6 kcal/mol

* * *

C#C[BH2-]C(C=[NH2+])C1=CN1
- BC1=C[C@H]2NC2=C[C@@H]1N: barrier 16.6 ± 0.6 kcal/mol; reaction energy -39.5 ± 0.6 kcal/mol

* * *

CC1(C)OCCC1(O)Br
- Br.CC1(C)OCCC1=O: barrier 26.1 ± 0.7 kcal/mol; reaction energy 7.3 ± 0.7 kcal/mol  (loss of hydrogen bromide)
- C=C(C)C(O)(Br)CCO: barrier 68.5 ± 0.6 kcal/mol; reaction energy 8.6 ± 0.6 kcal/mol
- CC1(C)OCC=C1Br.O: barrier 75.6 ± 0.6 kcal/mol; reaction energy 15.4 ± 0.6 kcal/mol  (loss of water)
- C=CC(O)(Br)C(C)(C)O: barrier 83.2 ± 0.6 kcal/mol; reaction energy 6.9 ± 0.6 kcal/mol
- CCOC(C)(C)C(=O)Br: barrier 83.9 ± 0.6 kcal/mol; reaction energy 1.1 ± 0.6 kcal/mol

* * *

CCNCCC(C)=O
- CCNC/C=C(/C)O: barrier 48.3 ± 0.6 kcal/mol; reaction energy 7.1 ± 0.6 kcal/mol
- CCN1CCC1(C)O: barrier 49.5 ± 0.6 kcal/mol; reaction energy 12.0 ± 0.6 kcal/mol
- C=C(O)CCNCC: barrier 70.2 ± 0.6 kcal/mol; reaction energy 10.6 ± 0.6 kcal/mol  ([1,3] hydrogen shift)
- C[C@H]1NCC[C@@]1(C)O: barrier 80.0 ± 0.6 kcal/mol; reaction energy -5.2 ± 0.6 kcal/mol
- C.C=NCCC(C)=O: barrier 89.1 ± 2.1 kcal/mol; reaction energy 16.9 ± 0.6 kcal/mol  (loss of methane)
- CCNC(C)C(C)=O: barrier 110.9 ± 2.1 kcal/mol; reaction energy -0.6 ± 0.6 kcal/mol

* * *

CC1OC(=C=O)COC1=O
- C=C1OC(C)C(=O)OC1=O: barrier 35.3 ± 0.4 kcal/mol; reaction energy -28.4 ± 0.4 kcal/mol  ([3,3] sigmatropic shift)
- C/C=C1/OCC(=O)C(=O)O1: barrier 41.3 ± 0.5 kcal/mol; reaction energy -8.6 ± 0.4 kcal/mol  ([3,3] sigmatropic shift)
- C=CC(=O)OCC(=O)C=O: barrier 49.2 ± 0.5 kcal/mol; reaction energy -11.9 ± 0.4 kcal/mol
- C=CC(=O)OCC(O)=C=O: barrier 71.7 ± 0.4 kcal/mol; reaction energy 1.9 ± 0.4 kcal/mol
- CC(C=O)OC(=C=O)C=O: barrier 73.3 ± 0.4 kcal/mol; reaction energy 12.9 ± 0.4 kcal/mol
- CC(O)C(=O)OC=C=C=O: barrier 82.4 ± 0.5 kcal/mol; reaction energy 4.5 ± 0.5 kcal/mol
- CC(=C=O)OC(=C=O)CO: barrier 83.4 ± 0.4 kcal/mol; reaction energy 38.4 ± 0.5 kcal/mol

* * *

C=CP(C)C=S.O/C(F)=C/CS
- C=CP(C)CSC(CS)C(=O)F: barrier 11.6 ± 0.8 kcal/mol; reaction energy -40.4 ± 0.8 kcal/mol  (addition)
- C[C@H]([C@@H](CS)C(=O)F)P(C)C=S: barrier 21.2 ± 0.8 kcal/mol; reaction energy -46.2 ± 0.8 kcal/mol  (addition)
- C=CP(C)C(=S)[C@H](CS)[C@H](O)F: barrier 36.7 ± 0.8 kcal/mol; reaction energy -31.6 ± 0.8 kcal/mol  (addition)
- CC(SC/C=C(/O)F)P(C)C=S: barrier 43.8 ± 0.8 kcal/mol; reaction energy -26.5 ± 0.8 kcal/mol  (addition)

* * *

O=C1O[C@H](O)CC[C@@H]1Cl
- O=CCCC(Cl)C(=O)O: barrier 34.2 ± 0.6 kcal/mol; reaction energy 2.2 ± 0.6 kcal/mol
- O=C(O)C(Cl)C/C=C/O: barrier 60.2 ± 0.7 kcal/mol; reaction energy 9.7 ± 0.6 kcal/mol
- O=CC(Cl)CCC(=O)O: barrier 63.3 ± 0.6 kcal/mol; reaction energy -1.3 ± 0.6 kcal/mol
- Cl.O=C1C=CCC(O)O1: barrier 64.6 ± 0.6 kcal/mol; reaction energy 11.6 ± 0.6 kcal/mol  (loss of hydrogen chloride)

* * *

C#CC(O)CCl.FC1=CCC=C1
- O[C@H](CCl)C1=C[C@H]2C=C(F)[C@@H]1C2: barrier 19.4 ± 0.8 kcal/mol; reaction energy -34.5 ± 0.8 kcal/mol  ([4+2] cycloaddition)
- O[C@H](CCl)C1=C[C@H]2C[C@@H]1C=C2F: barrier 20.7 ± 0.8 kcal/mol; reaction energy -34.3 ± 0.8 kcal/mol  ([4+2] cycloaddition)
- OC(=C=CC1CCC=C1F)CCl: barrier 32.5 ± 0.8 kcal/mol; reaction energy -24.3 ± 0.8 kcal/mol  (addition)
- C=C([C@H]1C=CC=C1F)[C@H](O)CCl: barrier 32.7 ± 0.8 kcal/mol; reaction energy -37.0 ± 0.8 kcal/mol  (addition)
- C=C(C(O)CCl)C1(F)C=CC=C1: barrier 32.8 ± 0.8 kcal/mol; reaction energy -35.7 ± 0.8 kcal/mol  (addition)
- C#C[C@H](CCl)O[C@@H]1C=C(F)CC1: barrier 46.1 ± 0.9 kcal/mol; reaction energy -12.9 ± 0.8 kcal/mol  (addition)

* * *

FC1(Cl)CCC1(Cl)Cl
- Cl.FC1=CCC1(Cl)Cl: barrier 66.5 ± 0.6 kcal/mol; reaction energy 22.6 ± 0.6 kcal/mol  (loss of hydrogen chloride)
- Cl.FC1(Cl)CC=C1Cl: barrier 66.8 ± 0.6 kcal/mol; reaction energy 18.4 ± 0.6 kcal/mol  (loss of hydrogen chloride)
- ClC1=CCC1(Cl)Cl.F: barrier 71.8 ± 0.6 kcal/mol; reaction energy 16.2 ± 0.6 kcal/mol  (loss of hydrogen fluoride)
- FC(Cl)(Cl)C1(Cl)CC1: barrier 75.6 ± 0.6 kcal/mol; reaction energy 6.8 ± 0.6 kcal/mol
- FC1(C(Cl)(Cl)Cl)CC1: barrier 76.2 ± 0.6 kcal/mol; reaction energy 13.6 ± 0.6 kcal/mol
- FC1(CCl)CC1(Cl)Cl: barrier 79.4 ± 0.6 kcal/mol; reaction energy 11.6 ± 0.6 kcal/mol
- F[C@H]1[C@@H](Cl)CC1(Cl)Cl: barrier 88.0 ± 0.6 kcal/mol; reaction energy 3.0 ± 0.6 kcal/mol

* * *

CNOC(C)(CBr)OC
- C=C(CBr)OC.CNO: barrier 61.9 ± 0.6 kcal/mol; reaction energy 22.3 ± 0.6 kcal/mol
- CNO.CO/C(C)=C/Br: barrier 67.4 ± 0.6 kcal/mol; reaction energy 26.9 ± 0.6 kcal/mol
- C=N.COC(C)(O)CBr: barrier 74.8 ± 0.6 kcal/mol; reaction energy -17.6 ± 0.6 kcal/mol